Calculated reactions (electronic energies, gas phase; reactants and products apart; closed-shell steps only; from a machine-learned potential)

reactant: C=C/C(N=[O:1])=C(\C1(P)NP1)[SH:2]
product: C=C/C(=N/[OH:1])C(C1(P)NP1)=[S:2]
bonds: broken S2-H3; formed O1-H3
barrier: 28 ± 3 kJ/mol
reaction energy: -60 ± 3 kJ/mol

reactant: C=C/C(N=O)=C(/S)[C:1]1(P)[NH:2][PH:3]1
product: C=C/C(N=O)=C(S)\[C:1](P)=[N:2]\[PH2:3]
bonds: broken C1-P3, N2-H4; formed P3-H4
barrier: 280 ± 3 kJ/mol
reaction energy: -3 ± 3 kJ/mol

* * *

reactant: CC[C@@:1]1([NH2:2])[C@@](C)(N)[CH2:3]1
product: CC[C:1](C(C)(N)[CH3:3])=[NH:2]
bonds: broken C1-C3, N2-H4; formed C3-H4
barrier: 254 ± 9 kJ/mol
reaction energy: -61 ± 2 kJ/mol

reactant: CC[C@]1(N)[CH2:1][C@:2]1(C)[NH2:3]
product: CCC(N)([CH3:1])[C:2](C)=[NH:3]
bonds: broken C1-C2, N3-H4; formed C1-H4
barrier: 257 ± 9 kJ/mol
reaction energy: -61 ± 2 kJ/mol

reactant: CC[C@@]1(N)[C@@](C)([NH2:2])[CH2:1]1
product: CC[C@@]1(N)[C@@](C)([NH3+:2])[CH-:1]1
bonds: broken C1-H3; formed N2-H3
barrier: 310 ± 2 kJ/mol
reaction energy: 297 ± 2 kJ/mol

reactant: C[C@]1(N)C[C@:2]1([CH2:1]C)[NH2:3]
product: CC1(N)C/[C:2]1=[CH:1]\C.[NH3:3]
bonds: broken C1-H4, C2-N3; formed N3-H4
barrier: 338 ± 2 kJ/mol
reaction energy: 110 ± 2 kJ/mol

* * *

reactant: CO[C:1](CF)([Br:2])[CH2:3]N
product: CO/[C:1](CF)=[CH:3]/N.[BrH:2]
bonds: broken C1-Br2, C3-H4; formed Br2-H4
barrier: 149 ± 2 kJ/mol
reaction energy: 82 ± 2 kJ/mol

reactant: CO[C:1](CN)([Br:2])[CH2:3]F
product: CO/[C:1](CN)=[CH:3]/F.[BrH:2]
bonds: broken C1-Br2, C3-H4; formed Br2-H4
barrier: 160 ± 2 kJ/mol
reaction energy: 104 ± 2 kJ/mol

reactant: NC[C:3](CF)([O:2][CH3:1])[Br:4]
product: NC[C:3](CF)=[O:2].[CH3:1][Br:4]
bonds: broken C1-O2, C3-Br4; formed C1-Br4
barrier: 274 ± 3 kJ/mol
reaction energy: 15 ± 2 kJ/mol

reactant: CO[C:1](CN)([Br:2])[CH2:3]F
product: CO[C@@H:1](CN)[C@@H:3](F)[Br:2]
bonds: broken C1-Br2, C3-H4; formed C1-H4, Br2-C3
barrier: 285 ± 2 kJ/mol
reaction energy: 12 ± 2 kJ/mol

reactant: CO[C:1](Br)([CH2:2]N)[CH2:3][F:4]
product: CO[C:1](Br)([CH2:3][CH2:2]N)[F:4]
bonds: broken C1-C2, C3-F4; formed C1-F4, C2-C3
barrier: 351 ± 2 kJ/mol
reaction energy: -32 ± 2 kJ/mol

* * *

reactant: C#C[C:3](=C=[S:4])[O:2][CH3:1]
product: C#C[C:3]#C[SH:4].[CH2:1]=[O:2]
bonds: broken C1-H5, O2-C3; formed S4-H5
barrier: 210 ± 2 kJ/mol
reaction energy: 60 ± 2 kJ/mol

reactant: S=C=[C:3](C#[CH:4])[O:2][CH3:1]
product: S=C=[C:3]=C=[CH2:4].[CH2:1]=[O:2]
bonds: broken C1-H5, O2-C3; formed C4-H5
barrier: 219 ± 2 kJ/mol
reaction energy: 15 ± 2 kJ/mol

* * *

reactant: S=[C:4]1C(=[S:1])C[C@@H]2C[CH2:2][C@H:3]1C2
product: S=[C:4]=C(CC1C[CH:2]=[CH:3]C1)[SH:1]
bonds: broken C2-H5, C3-C4; formed S1-H5
barrier: 220 ± 3 kJ/mol
reaction energy: 106 ± 3 kJ/mol

reactant: S=C1C(=[S:1])[CH2:2][C@H:3]2C[C@@H]1C[CH2:4]2
product: S=C(C([SH:1])=[CH2:2])C1C[CH:3]=[CH:4]C1
bonds: broken C2-C3, C4-H5; formed S1-H5
barrier: 228 ± 3 kJ/mol
reaction energy: 82 ± 3 kJ/mol

reactant: S=C1[C@@H]2C[C@H](C[C:2]1=[S:1])C[CH2:3]2
product: S=C1[C@@H]2C[C@@H]3C[C@@:2]1([SH:1])[C@H:3]2C3
bonds: broken C3-H4; formed S1-H4, C2-C3
barrier: 287 ± 9 kJ/mol
reaction energy: 19 ± 3 kJ/mol

reactant: S=C1C[C@@H]2CC[C@@H:1]([CH2:2]2)[C:3]1=S
product: S=C(CC1CC[CH:1]=[CH:2]1)[CH:3]=S
bonds: broken C1-C3, C2-H4; formed C3-H4
barrier: 287 ± 3 kJ/mol
reaction energy: 82 ± 3 kJ/mol

reactant: S=C1C(=[S:1])[CH2:2][C@@H]2CC[C@H]1C2
product: S=C1C([SH:1])=[CH:2][C@@H]2CC[C@H]1C2
bonds: broken C2-H3; formed S1-H3
barrier: 322 ± 9 kJ/mol
reaction energy: -23 ± 3 kJ/mol

* * *

reactant: C[C@@H]1[C@H](F)[CH2:4][NH:3]1.OCC[C:1](Br)=[S:2]
product: C[C@@H]1[C@H](F)[CH2:4][C@:1](Br)(CCO)[S:2][NH:3]1
bonds: broken N3-C4; formed C1-C4, S2-N3
barrier: 270 ± 4 kJ/mol
reaction energy: -183 ± 4 kJ/mol